Calculated relative energies of isomers, kcal/mol (electronic energies, gas phase; best shapes found; machine-learned potential)

isomer,energy
OB1C=CC(Br)S1,0
O[B-]1(Br)C=CC=[S+]1,9 ± 1
C=CC(Br)SB=O,24 ± 1
OB1S[C@@H]2[C@H](Br)[C@H]12,30 ± 1
O[BH-]1C=CC(Br)=[S+]1,39 ± 1
O[B-]1=CCC(Br)=[S+]1,48 ± 2

isomer,energy
CC1COCC(=N)C1,0
C=C(C)COCC=N,23 ± 1
C=C(C)CO/C=C/N,26 ± 1

isomer,energy
C[C@]1(O)N[C@H](Cl)O[C@@H]1[SiH3],0
CC(=O)[C@@H]([SiH3])O[C@H](N)Cl,3 ± 1
C=C(O)[C@@H]([SiH3])O[C@H](N)Cl,14 ± 1

isomer,energy
CSC(Cl)=C=C(C)P,0
CC#CC(P)(Cl)SC,3 ± 1
CC#CC(=[PH2]Cl)SC,7 ± 1